[1,3] hydrogen shift: 15 computed examples (gas phase, electronic energies; closed-shell steps only)

(barrier, reaction energy; kJ/mol)
C/N=C(/N[SiH3])C(C)C → CN/C(=N/[SiH3])C(C)C: 176 ± 2, +1 ± 2
CONCC(=O)PC → CONC/C(O)=P\C: 220 ± 2, +43 ± 2
C[C@](F)(Cl)[C@H](C#N)ON → CC(F)(Cl)[C-](C#N)O[NH3+]: 240 ± 3, +235 ± 3
COC1=CCN=C1N → COC1=CCNC1=N: 250 ± 2, +13 ± 2
CC(=O)C(C)C#CCl → C/C(O)=C(/C)C#CCl: 277 ± 2, +21 ± 2
C[BH-]1[NH2+]CC1(CF)C(C)=O → C=C(O)C1(CF)C[NH2+][BH-]1C: 282 ± 3, +73 ± 3
C=C(CCN)/N=C/C → C=CNC(=C)CCN: 284 ± 2, +4 ± 2
CC(=O)CP(N)O → C=C(O)CP(N)O: 304 ± 2, +57 ± 2
C=CC(N)(O)C(=C)OC → C=[C-]C([NH3+])(O)C(=C)OC: 309 ± 3, +267 ± 3
C=C1CC1OC(C)=O → C=C(O)OC1CC1=C: 311 ± 1, +106 ± 1
SCC1=NOCC1Cl → S/C=C1/NOCC1Cl: 315 ± 2, +70 ± 2
CC(=S)C(C)(O)OCCC=O → CC(=S)C(C)(O)OC/C=C/O: 317 ± 3, +39 ± 3
O=C1C=NCN1S → OC1=C=NCN1S: 341 ± 2, +267 ± 2
C=CC/C=C(/C)F → C/C=C\C=C(\C)F: 366 ± 2, -23 ± 2
C[C@H]1C(=O)N[C@@]1(C)CBr → CC1=C(O)NC1(C)CBr: 373 ± 3, +121 ± 3